[3+2] cycloaddition, calculated barrier and reaction energy (gas phase, electronic energies; relative to the pair in contact; ±1.1 kcal/mol)

(barrier, reaction energy; kcal/mol)
COC(=O)/C=C/c1ccncc1.[N-]=[N+]=[N-] → COC(=O)/C=C/[C@]12C=CN=C[C@H]1[N-]N=N2: 33.0, +27.2
COC(=O)/C=C/c1ccncc1.[N-]=[N+]=[N-] → COC(=O)/C=C/C1=CC=N[C@H]2[N-]N=N[C@@H]12: 37.3, +28.2
COC(=O)/C=C/c1ccc(OC)cc1.[N-]=[N+]=[N-] → COC(=O)/C=C/C1=CC=C(OC)[C@H]2[N-]N=N[C@@H]12: 34.1, +24.6
C=CC(=O)OC.[N-]=[N+]=[N-] → COC(=O)C1CN=N[N-]1: 14.9, -0.5